Computed reactions, easiest found (gas phase, electronic energies; reactants and products apart; closed-shell steps only; from a machine-learned potential)

reactant: O=C=C(O)NO
product: N=C(O)C(=O)O
reaction energy: -83.2 ± 0.4 kcal/mol
barrier: 24.8 ± 0.4 kcal/mol

reactant: O=C=C(O)NO
product: [O-]C(O)=C=[NH+]O
reaction energy: -9.4 ± 0.4 kcal/mol
barrier: 34.3 ± 0.4 kcal/mol

reactant: O=C=C(O)NO
product: O=C1ONC1O
reaction energy: -26.3 ± 0.4 kcal/mol
barrier: 58.7 ± 0.4 kcal/mol

reactant: CN[C@@](F)(C#CO)[C@H]1CS1
product: CNC(=C=C=O)C1CS1.F
reaction energy: -22.7 ± 0.7 kcal/mol
barrier: 30.6 ± 0.7 kcal/mol

reactant: CN[C@@](F)(C#CO)[C@H]1CS1
product: C[NH2+][C@@](F)(C#C[O-])[C@H]1CS1
reaction energy: +1.8 ± 0.7 kcal/mol
barrier: 36.9 ± 0.7 kcal/mol

reactant: CN[C@@](F)(C#CO)[C@H]1CS1
product: C/N=C(/C#CO)C1CS1.F
reaction energy: +10.0 ± 0.7 kcal/mol
barrier: 38.2 ± 0.7 kcal/mol

reactant: CN[C@@](F)(C#CO)[C@H]1CS1
product: CNC(F)(C#CO)/C=C/S
reaction energy: +2.6 ± 0.7 kcal/mol
barrier: 57.1 ± 2.1 kcal/mol

reactant: CN[C@@](F)(C#CO)[C@H]1CS1
product: CN[C@@](F)(C=C=O)[C@H]1CS1
reaction energy: -33.6 ± 0.7 kcal/mol
barrier: 62.0 ± 0.7 kcal/mol

reactant: CC(CBr)C(=C=O)OCCl
product: Br.C=C(C)C(=C=O)OCCl
reaction energy: +19.8 ± 0.7 kcal/mol
barrier: 58.9 ± 0.7 kcal/mol

reactant: CC(CBr)C(=C=O)OCCl
product: CC(C#CO)CBr.O=CCl
reaction energy: +20.8 ± 0.7 kcal/mol
barrier: 62.8 ± 0.7 kcal/mol

reactant: CBN=C=CCC
product: C#CNBC.C=C
reaction energy: +35.8 ± 0.5 kcal/mol
barrier: 63.3 ± 0.5 kcal/mol

reactant: CBN=C=CCC
product: CB/N=C\C1CC1
reaction energy: +2.5 ± 0.5 kcal/mol
barrier: 64.7 ± 2.1 kcal/mol

reactant: CBN=C=CCC
product: CBN=CC1CC1
reaction energy: +2.5 ± 0.5 kcal/mol
barrier: 64.7 ± 2.1 kcal/mol

reactant: CBN=C=CCC
product: CBNC#CCC
reaction energy: +6.8 ± 0.5 kcal/mol
barrier: 91.0 ± 0.5 kcal/mol

reactant: CBN=C=CCC
product: CBNC1=CC1C
reaction energy: +21.2 ± 0.5 kcal/mol
barrier: 98.8 ± 0.5 kcal/mol

reactant: COC#CS
product: COC1=CS1
reaction energy: +8.9 ± 0.4 kcal/mol
barrier: 43.2 ± 0.3 kcal/mol

reactant: COC#CS
product: C[O+]=C=C[S-]
reaction energy: +16.9 ± 0.4 kcal/mol
barrier: 43.2 ± 0.3 kcal/mol

reactant: COC#CS
product: CC([O-])=C=[SH+]
reaction energy: -4.2 ± 0.3 kcal/mol
barrier: 60.5 ± 0.4 kcal/mol

reactant: BrCOP1C=C=NCC=N1
product: C1=CP=NCCN=1.O=CBr
reaction energy: +22.4 ± 0.7 kcal/mol
barrier: 47.1 ± 0.7 kcal/mol

reactant: BrCOP1C=C=NCC=N1
product: C1=NCC=NP=C1.O=CBr
reaction energy: +1.3 ± 0.7 kcal/mol
barrier: 53.8 ± 0.7 kcal/mol

reactant: CC(Cl)(Cl)[C@@]1(F)C[C@]1(C)F
product: C=C(Cl)[C@@]1(F)C[C@]1(C)F.Cl
reaction energy: +15.8 ± 0.7 kcal/mol
barrier: 57.0 ± 0.7 kcal/mol

reactant: CC(Cl)(Cl)[C@@]1(F)C[C@]1(C)F
product: C/C(CF)=C(/F)C(C)(Cl)Cl
reaction energy: -6.3 ± 0.7 kcal/mol
barrier: 67.5 ± 2.1 kcal/mol

reactant: CC(Cl)(Cl)[C@@]1(F)C[C@]1(C)F
product: C/C(Cl)=C(/F)C(C)(F)CCl
reaction energy: -12.7 ± 0.7 kcal/mol
barrier: 69.0 ± 2.1 kcal/mol

reactant: CC(Cl)(Cl)[C@@]1(F)C[C@]1(C)F
product: C=C1CC1(F)C(C)(Cl)Cl.F
reaction energy: +21.3 ± 0.7 kcal/mol
barrier: 70.8 ± 0.7 kcal/mol

reactant: CC(Cl)(Cl)[C@@]1(F)C[C@]1(C)F
product: CC1=CC1(F)C(C)(Cl)Cl.F
reaction energy: +21.6 ± 0.7 kcal/mol
barrier: 71.0 ± 0.7 kcal/mol

reactant: CC(Cl)(Cl)[C@@]1(F)C[C@]1(C)F
product: CC(Cl)(Cl)C1=CC1(C)F.F
reaction energy: +23.9 ± 0.7 kcal/mol
barrier: 73.3 ± 0.7 kcal/mol

reactant: C[C@@H]1[SiH2]ON=C[C@H]1N
product: C/C=C(N)/C=N\O[SiH3]
reaction energy: +11.9 ± 0.6 kcal/mol
barrier: 56.9 ± 0.6 kcal/mol

reactant: C[C@@H]1[SiH2]ON=C[C@H]1N
product: C[C@H]1[C@H](N)C=N[Si@H]1O
reaction energy: -59.8 ± 0.6 kcal/mol
barrier: 60.4 ± 2.1 kcal/mol

reactant: C[C@@H]1[SiH2]ON=C[C@H]1N
product: C/C=C(N)/C=N\[SiH2]O
reaction energy: -47.8 ± 0.6 kcal/mol
barrier: 66.5 ± 0.6 kcal/mol

reactant: C[C@@H]1[SiH2]ON=C[C@H]1N
product: CC1=CC=NO[SiH2]1.N
reaction energy: +8.3 ± 0.6 kcal/mol
barrier: 68.5 ± 0.6 kcal/mol

reactant: C[C@@H]1[SiH2]ON=C[C@H]1N
product: C[C@@H]1[SiH2]OC(=N)[C@H]1N
reaction energy: -43.9 ± 0.6 kcal/mol
barrier: 71.7 ± 0.6 kcal/mol

reactant: COC1=CCOC1=N
product: C/[NH+]=C1/OCC=C1[O-]
reaction energy: +6.0 ± 0.6 kcal/mol
barrier: 63.5 ± 0.6 kcal/mol

reactant: COC1=CCOC1=N
product: CO/C(C#N)=C/CO
reaction energy: +9.2 ± 0.6 kcal/mol
barrier: 73.7 ± 0.6 kcal/mol

reactant: COC1=CCOC1=N
product: COC(=C=N)/C=C\O
reaction energy: +31.5 ± 0.6 kcal/mol
barrier: 86.0 ± 0.6 kcal/mol

reactant: COC1=CCOC1=N
product: CO/C=C/COC#N
reaction energy: +21.3 ± 0.6 kcal/mol
barrier: 109.8 ± 0.6 kcal/mol

reactant: FC1CC[SiH2]1.N=C1N=CCP1
product: N=C1PCCN1[Si@@H]1CC[C@H]1F
reaction energy: -45.2 ± 0.8 kcal/mol
barrier: 39.9 ± 0.8 kcal/mol

reactant: FC1CC[SiH2]1.N=C1N=CCP1
product: F[C@@H]1CC[Si@@H]1NC1=NCCP1
reaction energy: -47.7 ± 0.8 kcal/mol
barrier: 46.2 ± 0.8 kcal/mol

reactant: FC1CC[SiH2]1.N=C1N=CCP1
product: F[C@@H]1CC[Si@H]1NC1=NCCP1
reaction energy: -48.9 ± 0.8 kcal/mol
barrier: 48.6 ± 0.8 kcal/mol

reactant: CC1=C(OC#CS)C1
product: CC#CCC(S)=C=O
reaction energy: -63.7 ± 0.6 kcal/mol
barrier: 32.1 ± 0.6 kcal/mol

reactant: CC1=C(OC#CS)C1
product: CC1=C([O+]=C=C[S-])C1
reaction energy: +19.6 ± 0.6 kcal/mol
barrier: 44.6 ± 0.6 kcal/mol

reactant: CC1=C(OC#CS)C1
product: CC1=CC1=O.[C-]1=C[SH+]1
reaction energy: +22.9 ± 0.6 kcal/mol
barrier: 51.2 ± 0.6 kcal/mol

reactant: C/C(O)=C/NS.C=C/C=C\F
product: CC(=O)C(CC/C=C\F)NS
reaction energy: -28.6 ± 0.8 kcal/mol
barrier: 31.1 ± 0.8 kcal/mol